[1,3] hydrogen shift, calculated (electronic energies, gas phase; closed-shell steps only; ±2 kJ/mol)

barrier, reaction energy in kJ/mol
- Cc1csc(=O)[nH]1 → Cc1csc(O)n1: 208, 34
- O=P(O)(O)OCCc1ccccc1 → O=P([O-])(O)[OH+]CCc1ccccc1: 177, 126
- O=CCOP(=O)(O)O → O=CC[OH+]P(=O)([O-])O: 192, 127
- CS(=O)/C=C(\[O-])CC#N → [CH2-][S+](O)/C=C(\[O-])CC#N: 193, 101
- O=P(O)(O)OCF → O=P([O-])([OH2+])OCF: 199, 133
- CC(Cl)C(C)(C)/C=C(\F)P → CC(Cl)C(C)(C)CC(F)=P: 245, -5
- O=P(O)(O)OCB(O)O → O=P([O-])([OH2+])OCB(O)O: 213, 144
- O=C1CC2OCN1O2 → OC1=CC2OCN1O2: 347, 100
- NNSC(=O)CF → NNS/C(O)=C\F: 301, 79
- C=C(CCF)NOC → CO/N=C(/C)CCF: 226, -60